Calculated reactions (electronic energies, gas phase; products apart; from a machine-learned potential, ±0.6 kcal/mol)

CC1(C)C[C@@H](N)[C@@:1]1([OH:2])[F:3] → CC1(C)CC(N)[C:1]1=[O:2].[FH:3] (loss of hydrogen fluoride): broken C1–F3, O2–H4; formed F3–H4; barrier 40.3 kcal/mol   reaction energy 9.5 kcal/mol

CC1(C)C[C@@H:1](N)[C@:2]1(F)[OH:3] → CC(C)(C[CH2:1]N)[C:2](F)=[O:3] (rearrangement): broken C1–C2, O3–H4; formed C1–H4; barrier 71.2 kcal/mol   reaction energy -16.9 kcal/mol

C[C:1]1(C)C[C@@H](N)[C@:2]1(F)[OH:3] → C[CH:1](C)CC(N)[C:2](F)=[O:3] (rearrangement): broken C1–C2, O3–H4; formed C1–H4; barrier 72.7 kcal/mol   reaction energy -16.9 kcal/mol

CC1(C)[C@](O)(F)[C@H:2]([NH2:3])[CH2:1]1 → CC1(C)C(O)(F)[CH:2]=[CH:1]1.[NH3:3] (loss of ammonia): broken C1–H4, C2–N3; formed N3–H4; barrier 73.5 kcal/mol   reaction energy 23.3 kcal/mol

CC1(C)[C@@](O)(F)[C@@H:2]([NH2:3])[CH2:1]1 → CC(C)(C(O)(F)[CH:2]=[NH:3])[CH3:1] (rearrangement): broken C1–C2, N3–H4; formed C1–H4; barrier 93.0 kcal/mol   reaction energy -6.3 kcal/mol

* * *

F/[C:2](=C\C=[O:1])C[SH:3] → F[C:2]1(/C=C\[OH:1])C[S:3]1 (rearrangement): broken S3–H4; formed O1–H4, C2–S3; barrier 38.9 kcal/mol   reaction energy 6.5 kcal/mol

O=C/[CH:1]=[C:2](\F)C[SH:3] → O=C[CH2:1][C:2]1(F)C[S:3]1 (rearrangement): broken S3–H4; formed C1–H4, C2–S3; barrier 56.5 kcal/mol   reaction energy 1.2 kcal/mol

F/C(=C\C=[O:1])[CH2:2]S → FC(/C=C\[OH:1])=[CH:2]\S ([1,5] hydrogen shift): broken C2–H3; formed O1–H3; barrier 59.8 kcal/mol   reaction energy 3.5 kcal/mol

F/C(CS)=[CH:2]\C=[O:1] → FC(CS)=[C:2]=C[OH:1] ([1,3] hydrogen shift): broken C2–H3; formed O1–H3; barrier 70.0 kcal/mol   reaction energy 25.8 kcal/mol